Computed reactions, easiest found (electronic energies, gas phase; relative to separate molecules; products apart, ions in contact; closed-shell steps only; machine-learned potential)

Reactions of C=NC(C)(CC)NCO
* C=NC(C)(N)CC.C=O, reaction energy 0.72 ± 0.03 eV, barrier 1.91 ± 0.03 eV
* C/N=C(\C)NCO.C=C, reaction energy 0.54 ± 0.03 eV, barrier 2.30 ± 0.03 eV
* C=N.CC/C(C)=N\CO, reaction energy 0.78 ± 0.03 eV, barrier 2.40 ± 0.03 eV
* C=NC(C)(CC)N=C.O, reaction energy 0.59 ± 0.03 eV, barrier 2.48 ± 0.03 eV
* C=NC(=C)NCO.CC, reaction energy 0.94 ± 0.03 eV, barrier 5.09 ± 0.03 eV

* * *

Reactions of CN/C=C/CF
* C=CC(F)NC, reaction energy -0.08 ± 0.02 eV, barrier 2.10 ± 0.02 eV
* C=C/C=N/C.F, reaction energy 0.32 ± 0.02 eV, barrier 2.23 ± 0.02 eV
* C/N=C/CCF, reaction energy -0.09 ± 0.02 eV, barrier 2.72 ± 0.02 eV
* CN[C@@H]1C[C@H]1F, reaction energy 0.60 ± 0.02 eV, barrier 3.65 ± 0.02 eV
* C/N=C\C=C\F.[H][H], reaction energy 1.50 ± 0.02 eV, barrier 4.53 ± 0.02 eV

* * *

Reactions of CCC(C)PC=S
* CCC(C)/P=C/S, reaction energy -0.03 ± 0.02 eV, barrier 1.53 ± 0.02 eV
* C/C=C/C.P=CS, reaction energy 0.98 ± 0.02 eV, barrier 1.80 ± 0.02 eV
* C=CCC.P=CS, reaction energy 1.08 ± 0.02 eV, barrier 1.90 ± 0.02 eV
* C=S.CCC(C)=P, reaction energy 1.20 ± 0.02 eV, barrier 2.33 ± 0.02 eV

* * *

Reactions of CC(C)(/C=C/N)C(=N)O
* CC(C)(/C=C/N)C(N)=O, reaction energy -0.53 ± 0.03 eV, barrier 1.49 ± 0.03 eV
* CC1(C)CC(N)OC1=N, reaction energy -0.58 ± 0.03 eV, barrier 1.77 ± 0.03 eV
* CC(C)=CCN.N=C=O, reaction energy 0.40 ± 0.03 eV, barrier 2.29 ± 0.03 eV
* CC(C)(C#N)/C=C/N.O, reaction energy 0.35 ± 0.03 eV, barrier 2.75 ± 0.03 eV
* CC(C)(CC=N)C(=N)O, reaction energy -0.01 ± 0.03 eV, barrier 2.97 ± 0.03 eV
* CC(C)/C=C/N.N=C=O, reaction energy 0.25 ± 0.03 eV, barrier 3.53 ± 0.03 eV

* * *

Reactions of C#CC(=O)NS.C=C(C=O)N=N
* C#CC(=O)N[S-].CC(C=O)=[N+]=N, reaction energy 0.66 ± 0.09 eV, barrier 0.85 ± 0.04 eV
* C=C(N=N)C1OC=C=C(NS)O1, reaction energy 0.59 ± 0.04 eV, barrier 1.18 ± 0.04 eV
* N=NC1(C=O)C=C=C(NS)OC1, reaction energy 0.14 ± 0.04 eV, barrier 1.52 ± 0.04 eV

* * *

Reactions of CC(C)(N)C(=N)CS
* CC1(C)NC1(N)CS, reaction energy 0.60 ± 0.02 eV, barrier 2.48 ± 0.02 eV
* C=C(C)C(=N)CS.N, reaction energy 0.73 ± 0.02 eV, barrier 3.21 ± 0.02 eV
* CC(C)(N)/C(N)=C\S, reaction energy 0.25 ± 0.02 eV, barrier 3.77 ± 0.02 eV
* CC(C)(N)C#N.CS, reaction energy 0.28 ± 0.02 eV, barrier 4.29 ± 0.03 eV